Isomers, calculated energies in kJ/mol (gas phase, no zero-point energy; best shapes found; ±1.8 kJ/mol)

isomer,energy
CC/C(C)=N/N,0
C/C=C(\C)NN,42
CC/C(C)=[NH+]\[NH-],96

isomer,energy
CC[CH+]/C=C/[SiH3],0
C[C@H]1C[C@@H]1[CH+][SiH3],6
[CH2+][C@H]1[C@H](C)[C@@H]1[SiH3],13